Lowest calculated barriers found (electronic energies, gas phase; relative to separate molecules; closed-shell steps only)

{
  "reactant": "CCO.O/C=C\\C(F)(F)F",
  "reactions_kcal_mol": [
    {
      "product": "CCOC(O)CC(F)(F)F",
      "barrier": 43.3,
      "reaction_energy": -21.3,
      "error": 0.7,
      "type": "addition"
    },
    {
      "product": "C[C@@H](O)[C@@H](O)CC(F)(F)F",
      "barrier": 83.9,
      "reaction_energy": -27.0,
      "error": 0.7,
      "type": "addition"
    },
    {
      "product": "OCCC(O)CC(F)(F)F",
      "barrier": 88.0,
      "reaction_energy": -24.0,
      "error": 0.7,
      "type": "addition"
    }
  ]
}
{
  "reactant": "CCO.O/C=C\\CO",
  "reactions_kcal_mol": [
    {
      "product": "CCOC(CO)CO",
      "barrier": 60.8,
      "reaction_energy": -13.4,
      "error": 0.3,
      "type": "addition"
    }
  ]
}
{
  "reactant": "CCO.O/C=C/c1ccccc1",
  "reactions_kcal_mol": [
    {
      "product": "CCOC(O)Cc1ccccc1",
      "barrier": 47.4,
      "reaction_energy": -22.0,
      "error": 0.5,
      "type": "addition"
    }
  ]
}
{
  "reactant": "CCO.O/C=C/Cl",
  "reactions_kcal_mol": [
    {
      "product": "CCOC(O)CCl",
      "barrier": 48.6,
      "reaction_energy": -26.0,
      "error": 0.5,
      "type": "addition"
    }
  ]
}